Computed reactions, easiest found (electronic energies, gas phase; products apart)

**NC#CC(Cl)=C1CC=CC1**

| product | barrier (kJ/mol) | reaction energy (kJ/mol) | kind |
|---|---|---|---|
| NC=C=C(Cl)C1=CC=CC1 | 162 ± 3 | -28 ± 3 | [1,5] hydrogen shift |
| NC#C[C@@]1(Cl)[C@H]2C=CC[C@H]21 | 260 ± 9 | +49 ± 3 |  |

**C[C@H]1C[C@@H](O)S[C@@H](C)O1**

| product | barrier (kJ/mol) | reaction energy (kJ/mol) | kind |
|---|---|---|---|
| C[C@@H](CC=O)O[C@H](C)S | 208 ± 3 | +37 ± 3 |  |
| C=CO[C@@H](C)C[C@@H](O)S | 266 ± 3 | +81 ± 3 |  |
| CC(C)OC(C)SC=O | 365 ± 3 | +17 ± 3 |  |

**COC(O)(CN)C1=CC1**

| product | barrier (kJ/mol) | reaction energy (kJ/mol) | kind |
|---|---|---|---|
| C=O.NCC(O)=C1CC1 | 199 ± 3 | +4 ± 3 | loss of formaldehyde |
| CO.NCC(=O)C1=CC1 | 201 ± 3 | +54 ± 3 | loss of methanol |
| C=N.COC(O)=C1CC1 | 222 ± 3 | +47 ± 3 |  |
| COC(CN)=C1C=C1.O | 339 ± 3 | +120 ± 3 | loss of water |
| CN.COC(=O)C1=CC1 | 373 ± 3 | +17 ± 3 | loss of methylamine |